Calculated barriers (gas phase, electronic energies; relative to separate molecules)

reactant: C[C@@H]1[NH:1][C@@:2]1(C(C)(C)C)[NH2:3]
product: CC([NH2:1])[C:2](C(C)(C)C)=[NH:3]
bonds: broken N1–C2, N3–H4; formed N1–H4
barrier: 180 ± 3 kJ/mol

reactant: C[C@@H]1[NH:1][C@@:2]1(C(C)(C)C)[NH2:3]
product: CC1[N:1]=[C:2]1C(C)(C)C.[NH3:3]
bonds: broken N1–H4, C2–N3; formed N3–H4
barrier: 230 ± 3 kJ/mol

reactant: CC(C)(C)[C@]1(N)[C@H:2]([CH3:1])[NH:3]1
product: CC(C)(C)C(N)([CH:2]=[CH2:1])[NH2:3]
bonds: broken C1–H4, C2–N3; formed N3–H4
barrier: 293 ± 3 kJ/mol

reactant: CC(C)(C)[C@:3]1(N)[C@H:1](C)[NH:2]1
product: CC(C)(C)[CH:3](N)/[N:2]=[CH:1]/C
bonds: broken C1–C3, N2–H4; formed C3–H4
barrier: 308 ± 3 kJ/mol

reactant: C[C@@H]1[NH:1][C@:2]1(N)[C:3](C)(C)C
product: CC1[N:1]=[C:2]1N.C[CH:3](C)C
bonds: broken N1–H4, C2–C3; formed C3–H4
barrier: 409 ± 3 kJ/mol

---

reactant: COC(=O)CC(=O)[CH:2]=[CH2:1].[O+](=[O:3])[O-:4]
product: COC(=O)CC(=O)[CH:2]1[CH2:1][O:4]O[O:3]1
bonds: formed C1–O4, C2–O3
barrier: 11 ± 2 kJ/mol

reactant: COC(=O)CC(=O)C=[CH2:1].[O+](=[O:2])[O-:3]
product: COC(=O)CC(=O)/C=[CH:1]/[O:2]O[OH:3]
bonds: broken C1–H4; formed C1–O2, H4–O3
barrier: 146 ± 9 kJ/mol

---

reactant: CC([O:3][C:1](C)(C#N)[OH:2])=[O:4]
product: CC(=[O:3])[OH:4].C[C:1](C#N)=[O:2]
bonds: broken C1–O3, O2–H5; formed O4–H5
barrier: 82 ± 3 kJ/mol

reactant: CC(O)(C#N)[O:1][C:2](=O)[CH3:3]
product: CC(O)(C#N)[OH:1].O=[C:2]=[CH2:3]
bonds: broken O1–C2, C3–H4; formed O1–H4
barrier: 291 ± 3 kJ/mol

reactant: CC(O)(C#N)OC([CH3:1])=[O:2]
product: CC(O)(C#N)OC(=[CH2:1])[OH:2]
bonds: broken C1–H3; formed O2–H3
barrier: 328 ± 3 kJ/mol

---

reactant: C/C=[C:1](\OC)[O:2]C(C)=[S:3]
product: C/C=[C:1](\OC)[S:3]C(C)=[O:2]
bonds: broken C1–O2; formed C1–S3
barrier: 169 ± 3 kJ/mol

reactant: CO/[C:2](=[CH:1]\C)[O:3]C(C)=[S:4]
product: CC(=[O:3])[SH:4].CO[C:2]#[C:1]C
bonds: broken C1–H5, C2–O3; formed S4–H5
barrier: 215 ± 3 kJ/mol

reactant: CC(=S)O/C(=[CH:1]/C)[O:2][CH3:3]
product: CC(=S)OC([CH:1](C)[CH3:3])=[O:2]
bonds: broken O2–C3; formed C1–C3
barrier: 242 ± 9 kJ/mol

reactant: C/C=C(\OC)OC([CH3:1])=[S:2]
product: C/C=C(\OC)OC(=[CH2:1])[SH:2]
bonds: broken C1–H3; formed S2–H3
barrier: 258 ± 3 kJ/mol